Lowest calculated barriers found (gas phase, no zero-point energy; reactants and products apart; closed-shell steps only; ±2 kJ/mol)

Reactions of BPC=C.CC(C)C1=NOS1
* BP(C=C)C1(C(C)C)NOS1, barrier 182 kJ/mol, ΔE -8 kJ/mol

Reactions of NC(N)=C=C(O)[SiH3]
* NC(N)=CC(=O)[SiH3], barrier 149 kJ/mol, ΔE -140 kJ/mol
* N=C(N)/C=C(/O)[SiH3], barrier 155 kJ/mol, ΔE -94 kJ/mol
* [NH-]C([NH3+])=C=C(O)[SiH3], barrier 218 kJ/mol, ΔE 154 kJ/mol
* NC1=C=C(O)[SiH2]N1.[H][H], barrier 267 kJ/mol, ΔE 41 kJ/mol

Reactions of C=CC/N=N/N
* C=CCNN=N, barrier 177 kJ/mol, ΔE 7 kJ/mol
* NN1CCC=N1, barrier 266 kJ/mol, ΔE -35 kJ/mol
* C=C/C=N/NN, barrier 268 kJ/mol, ΔE 27 kJ/mol

Reactions of COCC(C)(CO)C(C)(C)O
* CC(C)=O.COCC(C)CO, barrier 381 kJ/mol, ΔE 44 kJ/mol
* C=O.COCC(C)C(C)(C)O, barrier 390 kJ/mol, ΔE 77 kJ/mol

Reactions of O/C=C/P.O=C1CCC1O
* O=C[C@H](P)[C@@]1(O)CC[C@H]1O, barrier 74 kJ/mol, ΔE -89 kJ/mol
* O[C@H]1CC[C@@H]1O[C@H](O)C=P, barrier 123 kJ/mol, ΔE -22 kJ/mol
* CCC(O)C(=O)O/C=C/P, barrier 231 kJ/mol, ΔE -135 kJ/mol

Reactions of C=C(F)C(=S)NCCC
* C=C(F)/C(S)=N\CCC, barrier 176 kJ/mol, ΔE 73 kJ/mol
* C#CC(=S)NCCC.F, barrier 337 kJ/mol, ΔE 128 kJ/mol
* C=CF.CCCN=C=S, barrier 354 kJ/mol, ΔE 81 kJ/mol